Isomers, calculated energies in kJ/mol (electronic energies, gas phase; best shapes found; machine-learned potential, ±2 kJ/mol)

C=C(/N=C\BO)C(C)=S < CC(=S)C1(O)CBC=N1 < C=C1SN2CBCC12O
0, 91, 157

CC1(N)C=NCC1 < C=NCCC(C)=N < [C-]#[N+]CCC(C)N < C/C(N)=C/N1CC1
0, 61, 70, 127